Calculated relative energies of isomers, kJ/mol (gas phase, no zero-point energy; best shapes found; ±2 kJ/mol)

N#CCC1COC1=O < N#CCC(=C=O)CO < N#CCC1=C(O)OC1 < N#C[C@@H]1C(=O)[C@@H]1CO
0, 74, 126, 157

C/N=C(\C)C(N)=O < C=C(NC)C(N)=O < C=C(NC)C(=N)O < C/[NH+]=C(\C)C(=N)[O-] < CNC1(C)NC1=O
0, 14, 72, 100, 168

C=NCS/C(C)=N/C < C/N=C(\C)SN1CC1 < CC(=S)N(C)N1CC1
0, 91, 104

CNC(CN)PO < C[NH+](CCN)P[O-] < CN[PH](O)=CCN < C[NH2+]C(CN)[P-]O
0, 5, 16, 137

CC1=CCCCCC1 < CC1C=CCCCC1 < C=C1CCCCCC1 < C1CC[C@@H]2C[C@@H]2CC1 < C1=C\CCCCCC/1 < C1=C/CCCCCC/1
0, 8, 10, 34, 35, 89

C=C[Si](C)(N)Cl < C[C@@H]1N[Si@@]1(C)Cl < C=[Si](Cl)C(C)N
0, 129, 247